Isomers by computed energy, kcal/mol (gas phase, electronic energies; best shapes found; from a machine-learned potential)

| isomer | energy |
|---|---|
| O=C(F)NC/C(O)=C/O | 0.0 |
| NC/C(=C/O)OC(=O)F | 11.7 ± 0.6 |
| N/C=C1\O[C@@H](F)O[C@H]1O | 13.3 ± 0.7 |
| NC[C@@]1(C=O)O[C@@]1(O)F | 30.3 ± 0.6 |

| isomer | energy |
|---|---|
| CC(C)C=P | 0.0 |
| CCCC=P | 1.2 ± 0.3 |
| C[C@@H]1C[C@H]1P | 6.7 ± 0.3 |

| isomer | energy |
|---|---|
| CC1CC=C(N)[SiH2]1 | 0.0 |
| CC1CCC(=N)[SiH2]1 | 2.8 ± 0.5 |
| C=C[SiH2]C(N)C=C | 23.8 ± 0.5 |
| C=CC/C=C(/N)[SiH3] | 25.4 ± 0.5 |
| C[C@@]12C[C@@H]1[C@@H](N)[SiH2]2 | 28.4 ± 0.5 |
| CC1CC=C([NH3+])[SiH-]1 | 60.2 ± 0.5 |

| isomer | energy |
|---|---|
| C/C(=C/C=S)NC(N)N | 0.0 |
| CC(/C=C/S)=N\C(N)N | 11.1 ± 0.6 |
| CC1=CC(S)N1C(N)N | 26.8 ± 0.6 |
| CC1=[N+](C(N)N)C([S-])C1 | 31.6 ± 0.7 |
| CC1=CC([S-])[NH+]1C(N)N | 45.9 ± 0.6 |

| isomer | energy |
|---|---|
| N/N=C/C1(C(S)CBr)C=C1 | 0.0 |
| N/N=C/[C@H](Br)[C@@H](S)C1=CC1 | 4.7 ± 0.7 |
| NN/C=C\[C@@H](S)C1=C[C@H]1Br | 7.7 ± 0.7 |
| NN[C@@H]1[C@H](Br)[C@@H](S)C12C=C2 | 14.9 ± 0.7 |
| NN[C@@H](C1=CC1)[C@H](Br)C=S | 15.5 ± 0.7 |

| isomer | energy |
|---|---|
| C/C=C(/C)C(F)F | 0.0 |
| C=C(CC)C(F)F | 1.7 ± 0.5 |
| CCC(C)=C(F)F | 4.3 ± 0.5 |
| CC1(C(F)F)CC1 | 4.8 ± 0.5 |
| C[C@@H]1C[C@@H]1C(F)F | 7.1 ± 0.5 |
| CC/C(=C\F)CF | 9.4 ± 0.5 |
| CC[C@@]1(F)C[C@H]1F | 17.5 ± 0.5 |